Easiest reactions found, calculated (gas phase, no zero-point energy; relative to separate molecules; ±0.04 eV)

CN1C=CCC1.O=C1C2=C1C2Br

| product | reaction energy (eV) | barrier (eV) |
|---|---|---|
| C[N+]1=C[C@@H]([C@@]23C([O-])=C2[C@@H]3Br)CC1 | -1.33 | -0.08 |
| O=C1[C@@H]2[C@@H](Br)[C@]12CN1C=CCC1 | -2.75 | 0.69 |